Calculated reactions and barriers (gas phase, no zero-point energy; reactants and products apart; closed-shell steps only; from a machine-learned potential)

NCC(C1=C([OH:2])CN=C1)=[CH2:1]>>NC/C(=C1\C=NCC1=[O:2])[CH3:1]
broken O2–H3; formed C1–H3
barrier 134 ± 3 kJ/mol; reaction energy +2 ± 3 kJ/mol

C=C(CN)C1=[C:1](O)[CH2:2]N=C1>>C=C(CN)C1=CN=[CH:2][CH:1]1O
broken C2–H3; formed C1–H3
barrier 149 ± 3 kJ/mol; reaction energy +67 ± 3 kJ/mol

C=C(CN)C1=C(O)[CH2:1][N:2]=C1>>C=C(CN)c1c[nH:2][cH:1]c1O
broken C1–H3; formed N2–H3
barrier 205 ± 3 kJ/mol; reaction energy -22 ± 3 kJ/mol

NC[C:2](=[CH2:1])[C:3]1=C([OH:4])CN=C1>>NC[C@H:2]1[CH2:1][C@@:3]12C=NCC2=[O:4]
broken O4–H5; formed C1–C3, C2–H5
barrier 308 ± 9 kJ/mol; reaction energy +35 ± 3 kJ/mol

C=C(CN)[C:1]1=C([OH:2])CN=C1>>C=C(CN)[CH:1]1C=NCC1=[O:2]
broken O2–H3; formed C1–H3
barrier 327 ± 3 kJ/mol; reaction energy +29 ± 3 kJ/mol

---

C/C([NH2:3])=[N:4]/CO.F[C:1]1=[CH:2]OCO1>>CC(=[NH:3])[N:4](CO)[C@H:2]1OCO[C@@H:1]1F
broken N3–H5; formed C1–H5, C2–N4
barrier 174 ± 4 kJ/mol; reaction energy -160 ± 4 kJ/mol

---

C=CC1=[P:2]([CH:3](F)[OH:4])=[CH:1]1>>C=CC1=[P:2][CH2:1]1.F[CH:3]=[O:4]
broken P2–C3, O4–H5; formed C1–H5
barrier 130 ± 3 kJ/mol; reaction energy +1 ± 2 kJ/mol

C=C[C:1]1=[P:2]([CH:3](F)[OH:4])=C1>>C=C[CH:1]1C=[P:2]1.F[CH:3]=[O:4]
broken P2–C3, O4–H5; formed C1–H5
barrier 154 ± 3 kJ/mol; reaction energy +26 ± 2 kJ/mol

C=CC1=P([CH:1]([OH:2])[F:3])=C1>>C=CC1=CP1[CH:1]=[O:2].[FH:3]
broken C1–F3, O2–H4; formed F3–H4
barrier 185 ± 2 kJ/mol; reaction energy +39 ± 2 kJ/mol

FC(P1=C(C=[CH2:1])[CH:2]=1)[OH:3]>>F[C@@H]1P2/C(=C/[CH3:1])[C@@H:2]2[O:3]1
broken O3–H4; formed C1–H4, C2–O3
barrier 266 ± 2 kJ/mol; reaction energy +24 ± 2 kJ/mol

C=[CH:1][C:2]1=[P:3](C(O)F)=C1>>C=[C:1]=[C:2]=C[PH:3]C(O)F
broken C1–H4, C2–P3; formed P3–H4
barrier 278 ± 9 kJ/mol; reaction energy +49 ± 2 kJ/mol

OC(F)P1=C(C=[CH2:1])[CH:2]=1>>O[C@H](F)P1C2=C[CH2:1][C@H:2]21
formed C1–C2
barrier 280 ± 3 kJ/mol; reaction energy +159 ± 2 kJ/mol

---

COC[S:1][CH2:2][OH:3]>>COC[SH:1].[CH2:2]=[O:3]
broken S1–C2, O3–H4; formed S1–H4
barrier 232 ± 2 kJ/mol; reaction energy +86 ± 2 kJ/mol

OC[S:4][CH2:3][O:2][CH3:1]>>OC[S:4][CH3:1].[O:2]=[CH2:3]
broken C1–O2, C3–S4; formed C1–S4
barrier 347 ± 2 kJ/mol; reaction energy +46 ± 2 kJ/mol

COCS[CH2:1][OH:2]>>COCS[CH:1]=[O:2].[H:3][H:4]
broken C1–H3, O2–H4; formed H3–H4
barrier 401 ± 2 kJ/mol; reaction energy +94 ± 2 kJ/mol